Partners for COCCC(=O)F: lowest computed barriers found (gas phase, no zero-point energy; relative to the pair in contact; products in contact)

| partner | products | barrier (kJ/mol) | reaction energy (kJ/mol) |
|---|---|---|---|
| cyanide | COCCC([O-])(F)C#N | 10 ± 3 | -31 ± 3 |
| methanethiolate | COC/C=C(\[O-])F.CS | 51 ± 3 | 16 ± 3 |
| acetylium | CC(=O)F.COCCC#[O+] | 52 ± 3 | -13 ± 3 |
| acetate | CC(=O)O.COC/C=C(/[O-])F | 61 ± 3 | 51 ± 3 |
| chloride | CCl.O=C(F)CC[O-] | 184 ± 2 | 163 ± 2 |
| nitronium | C/[O+]=C\CC(=O)F.O=NO | 222 ± 9 | -44 ± 3 |